Loss of hydrogen fluoride, calculated barrier and reaction energy (gas phase, electronic energies; products apart; closed-shell steps only; machine-learned potential, ±0.03 eV)

(barrier, reaction energy; eV)
CC1(F)C=C(O)CCO1>>CC1=CC(O)=CCO1.F  1.93  0.85
NC[C@](O)(F)[C@H](Cl)C=O>>F.NC/C(O)=C(\Cl)C=O  2.13  0.45
C=CN(C)C(F)CO>>C/C=[N+](C)\C=C/[O-].F  2.64  0.77
CCOCCC(F)=S>>CCOCC=C=S.F  2.68  0.96
C/N=C\[C@H](C)C[C@@H](C)F>>C/C=C\C(C)/C=N\C.F  2.78  0.82
CCOCCC(F)=S>>CC1OCCC1=S.F  3.09  -0.14